Calculated reactions, lowest barriers found (gas phase, no zero-point energy; products apart; closed-shell steps only; from a machine-learned potential)

reaction, barrier, reaction energy (kcal/mol)
NC1=C[C@@]23C[C@@]12NCS3 -> C=[NH+]C1=C(N)C=C([S-])C1 | 14.0 ± 0.6 | -23.7 ± 0.6
NC1=C[C@@]23C[C@@]12NCS3 -> C=[S+][C-]1C=C(N)C(=N)C1 | 34.1 ± 0.7 | -19.4 ± 0.6
NC1=C[C@@]23C[C@@]12NCS3 -> NC1=CC2=CC1NCS2 | 63.3 ± 0.6 | -0.9 ± 0.6
C=C(O)C(C)(Cl)CF -> C=C(O)/C(C)=C/F.Cl | 55.2 ± 0.6 | 13.8 ± 0.6
C=C(O)C(C)(Cl)CF -> CC(=O)C(C)(Cl)CF | 59.5 ± 0.6 | -11.1 ± 0.6
C=C(O)C(C)(Cl)CF -> C=C(O)C(=C)CF.Cl | 59.5 ± 0.6 | 17.2 ± 0.6
C=C(O)C(C)(Cl)CF -> C#CC(C)(Cl)CF.O | 81.3 ± 0.6 | 31.7 ± 0.6
C=C(O)C(C)(Cl)CF -> C=C(O)CC(C)(F)Cl | 91.6 ± 0.6 | -5.8 ± 0.6
C=C(O)C(C)(Cl)CF -> C=C=O.CC(Cl)CF | 94.7 ± 0.6 | 15.1 ± 0.6
CCC(=O)CCC[SiH3] -> CCC1CCC[SiH2]O1 | 39.8 ± 0.6 | -34.9 ± 0.6
CCC(=O)CCC[SiH3] -> C/C=C(/O)CCC[SiH3] | 69.7 ± 0.6 | 11.8 ± 0.6
CCC(=O)CCC[SiH3] -> CC/C(O)=C/CC[SiH3] | 73.0 ± 0.6 | 11.5 ± 0.6
CCC(=O)CCC[SiH3] -> CCC1(O)CCC[SiH2]1 | 84.2 ± 2.1 | -3.0 ± 0.6
CCC(=O)CCC[SiH3] -> CCCC(=O)C(C)[SiH3] | 85.1 ± 0.6 | -1.1 ± 0.6
CCC(=O)CCC[SiH3] -> CC=C=O.CCC[SiH3] | 88.3 ± 0.6 | 29.8 ± 0.6
CSNCCC=O -> CSN1CCC1O | 53.3 ± 0.5 | 9.9 ± 0.5
CSNCCC=O -> C=S.NCCC=O | 53.5 ± 0.5 | 17.6 ± 0.5
CSNCCC=O -> CSNC/C=C/O | 71.2 ± 0.5 | 10.6 ± 0.5
CSNCCC=O -> C=NSC.CC=O | 102.4 ± 0.5 | 18.6 ± 0.5